[1,5] hydrogen shift: 19 computed examples (electronic energies, gas phase; closed-shell steps only; from a machine-learned potential)

barrier, reaction energy in kJ/mol
O/C=C/C#CC[SiH2]O>>OCC=C=C=C[SiH2]O  327 ± 3  61 ± 2
CC1=C(Cl)CNC=C1O>>CC1=C(O)CNC=C1Cl  211 ± 3  -11 ± 3
C=CN(C)C(=O)CF>>C/C=[N+](C)\C([O-])=C\F  234 ± 2  166 ± 2
C=C=C(C=S)OC>>C#C/C(=C\S)OC  132 ± 2  11 ± 2
C/C(F)=C1/C/C1=C(\O)CCN>>C=C(F)C1=C(C(O)CCN)C1  232 ± 3  46 ± 3
C=C1CCOC=C1SS>>CC1=C(S[S-])C=[O+]CC1  128 ± 3  103 ± 9
C/N=C/C=C1/CN1>>C=N/C=C\C1CN1  303 ± 2  -27 ± 2
CC/C(C#CCl)=C(/C)O>>C=C(O)C(=C=CCl)CC  219 ± 3  -16 ± 3
CSC/C(C)=C(/C)C=S>>CS/C=C(C)\C(C)=C/S  115 ± 3  9 ± 3
CC(=O)C1=C(F)CN1>>C/C(O)=C1/NC=C1F  300 ± 2  50 ± 2
CC1=C2C(F)=CC2C1>>CC1=CC2CC(F)=C12  163 ± 2  -9 ± 2
C=C1C(S)=CNCC1N>>CC1=C(S)C=NCC1N  301 ± 3  6 ± 3
C=CN(C)C(=O)CF>>C/C=[N+](C)/C([O-])=C/F  317 ± 9  168 ± 2
CCC1=NCC(SC)C1=S>>CCC1=C(S)C(SC)C=N1  310 ± 3  21 ± 3
C=C1COC(N)C=C1CN>>CC1=C(CN)C=C(N)OC1  285 ± 3  -24 ± 3
C=C(CC(C)=O)N(C)SS>>CC(=O)C/C(C)=[N+](\C)S[S-]  89 ± 3  48 ± 3
CC1=NN=CNC1N>>C=C1N=NCNC1N  312 ± 3  86 ± 2
CC1=CC=NN=C(F)C1>>CC1=CCN=NC(F)=C1  205 ± 3  42 ± 3
C/N=C1\SCOC(C)=C1C=O>>C=C1OCSC(=N\C)/C1=C/O  115 ± 3  47 ± 3